Calculated reactions, lowest barriers found (electronic energies, gas phase; reactants and products apart; closed-shell steps only)

reactant: C=C1CNP1.CN(N)C1CN1
product: CN(N)[C@@H]1CN1C[C@@H]1CNP1
reaction energy: -20.9 ± 0.8 kcal/mol
barrier: 51.1 ± 0.8 kcal/mol

reactant: C=C1CNP1.CN(N)C1CN1
product: CN(NC[C@@H]1CNP1)[C@@H]1CN1
reaction energy: -19.9 ± 0.8 kcal/mol
barrier: 52.6 ± 0.8 kcal/mol

reactant: CCCC(O)SCS
product: C=S.CCCC(O)S
reaction energy: 26.1 ± 0.6 kcal/mol
barrier: 39.4 ± 0.6 kcal/mol

reactant: CCCC(O)SCS
product: CCCC=O.SCS
reaction energy: 15.4 ± 0.6 kcal/mol
barrier: 51.3 ± 0.6 kcal/mol

reactant: CCCC(O)SCS
product: CCC.O=CSCS
reaction energy: 8.2 ± 0.6 kcal/mol
barrier: 92.2 ± 0.6 kcal/mol

reactant: C[C@@H]1CS[C@H]2C[C@]2(Cl)C1
product: CC1C=C(Cl)CCSC1
reaction energy: -31.5 ± 0.6 kcal/mol
barrier: 42.9 ± 2.1 kcal/mol

reactant: CC(Cl)C(=S)S
product: CC1SC1=S.Cl
reaction energy: 19.9 ± 0.4 kcal/mol
barrier: 34.4 ± 0.5 kcal/mol

reactant: CC(Cl)C(=S)S
product: C[C@@H]1S[C@@]1(S)Cl
reaction energy: 10.3 ± 0.4 kcal/mol
barrier: 51.7 ± 0.4 kcal/mol

reactant: CC(Cl)C(=S)S
product: CC(Cl)=C(S)S
reaction energy: 6.5 ± 0.4 kcal/mol
barrier: 57.6 ± 0.4 kcal/mol

reactant: CC(Cl)C(=S)S
product: C/C=C(/S)SCl
reaction energy: 11.3 ± 0.4 kcal/mol
barrier: 58.3 ± 2.0 kcal/mol

reactant: CC(Cl)C(=S)S
product: CCCl.S=C=S
reaction energy: -5.2 ± 0.4 kcal/mol
barrier: 76.6 ± 0.4 kcal/mol

reactant: CC(Cl)C(=S)S
product: CS/C(S)=C/Cl
reaction energy: 9.3 ± 0.4 kcal/mol
barrier: 82.2 ± 2.0 kcal/mol

reactant: Cl[C@@H]1C=C2C[C@H](C=N2)C1
product: Cl[C@H]1N=C2C=CC[C@@H]1C2
reaction energy: -4.2 ± 0.6 kcal/mol
barrier: 34.6 ± 0.7 kcal/mol

reactant: Cl[C@@H]1C=C2C[C@H](C=N2)C1
product: Cl/C=C/C1=N[C@@H]2C[C@@H]2C1
reaction energy: -21.9 ± 0.6 kcal/mol
barrier: 39.9 ± 2.1 kcal/mol

reactant: Cl[C@@H]1C=C2C[C@H](C=N2)C1
product: Cl[C@H]1C[C@@H]1C1=NC=CC1
reaction energy: -23.3 ± 0.6 kcal/mol
barrier: 45.9 ± 2.1 kcal/mol

reactant: Cl[C@@H]1C=C2C[C@H](C=N2)C1
product: Cl[C@@H]1CC2=C[C@H](C=N2)C1
reaction energy: 7.3 ± 0.6 kcal/mol
barrier: 72.0 ± 0.6 kcal/mol

reactant: C=CC(Cl)=C=O.SCC1C=NO1
product: O=C1C(Cl)=CCN2O[C@@H](CS)[C@H]12
reaction energy: -42.1 ± 0.8 kcal/mol
barrier: 21.9 ± 0.8 kcal/mol

reactant: C=CC(Cl)=C=O.SCC1C=NO1
product: O=C1C(Cl)=CCN2O[C@@H](CS)[C@@H]12
reaction energy: -42.8 ± 0.8 kcal/mol
barrier: 24.9 ± 0.8 kcal/mol

reactant: C=CC(Cl)=C=O.SCC1C=NO1
product: C/C=C(\Cl)C(=O)SCC1C=NO1
reaction energy: -42.2 ± 0.8 kcal/mol
barrier: 38.5 ± 0.8 kcal/mol

reactant: C=CC(Cl)=C=O.SCC1C=NO1
product: C=CC(Cl)C(=O)N1C=C(CS)O1
reaction energy: -22.5 ± 0.8 kcal/mol
barrier: 39.6 ± 0.9 kcal/mol

reactant: CC/C(P)=N\P.CN(N)C[SiH3]
product: CCC(P)N(P)[SiH2]CN(C)N
reaction energy: -37.4 ± 0.8 kcal/mol
barrier: 46.2 ± 0.8 kcal/mol

reactant: COC(O)OF
product: COC=O.OF
reaction energy: 2.2 ± 0.4 kcal/mol
barrier: 37.0 ± 0.4 kcal/mol

reactant: COC(O)OF
product: COOC(O)F
reaction energy: -23.7 ± 0.4 kcal/mol
barrier: 41.7 ± 0.4 kcal/mol

reactant: COC(O)OF
product: CO.O=COF
reaction energy: 8.9 ± 0.4 kcal/mol
barrier: 43.8 ± 0.4 kcal/mol

reactant: COC(O)OF
product: COC(=O)O.F
reaction energy: -98.6 ± 0.4 kcal/mol
barrier: 46.0 ± 2.1 kcal/mol

reactant: COC(O)OF
product: COC(F)OO
reaction energy: -18.4 ± 0.4 kcal/mol
barrier: 48.4 ± 0.4 kcal/mol

reactant: CC(O)OC(Br)=C=O
product: CC=O.O=CC(=O)Br
reaction energy: -11.2 ± 0.6 kcal/mol
barrier: 30.2 ± 0.7 kcal/mol

reactant: CC(O)OC(Br)=C=O
product: C=CO.O=CC(=O)Br
reaction energy: -1.9 ± 0.6 kcal/mol
barrier: 37.4 ± 0.6 kcal/mol

reactant: CC(O)OC(Br)=C=O
product: CC=O.O=C=C(O)Br
reaction energy: 18.5 ± 0.6 kcal/mol
barrier: 46.0 ± 0.6 kcal/mol

reactant: CC(O)OC(Br)=C=O
product: CC1OC(O)=C(Br)O1
reaction energy: -8.4 ± 0.6 kcal/mol
barrier: 47.7 ± 0.6 kcal/mol

reactant: CC[C@@]1(C)OCSC[C@@H]1C
product: C/C=C(\C)C(C)CSCO
reaction energy: 12.6 ± 0.7 kcal/mol
barrier: 67.8 ± 0.7 kcal/mol

reactant: CC[C@@]1(C)OCSC[C@@H]1C
product: CCC(C)(OC=S)C(C)C
reaction energy: 7.2 ± 0.7 kcal/mol
barrier: 78.5 ± 2.1 kcal/mol

reactant: C=C(C)C(O)=C=C=CC
product: C=C(C)C(=O)C#CCC
reaction energy: -15.1 ± 0.4 kcal/mol
barrier: 44.3 ± 0.4 kcal/mol

reactant: C=C(C)C(O)=C=C=CC
product: CC1=C(O)C#CC(C)C1
reaction energy: 17.7 ± 0.4 kcal/mol
barrier: 45.1 ± 0.4 kcal/mol

reactant: C=C(C)C(O)=C=C=CC
product: C=C(C)C(=O)C=C=CC
reaction energy: -15.8 ± 0.4 kcal/mol
barrier: 46.0 ± 0.4 kcal/mol

reactant: C=C(C)C(O)=C=C=CC
product: C=CC#CC(O)C(=C)C
reaction energy: 3.1 ± 0.4 kcal/mol
barrier: 69.6 ± 0.4 kcal/mol

reactant: C/C=C(\O)C1(N)CN1C
product: C=NC/C(N)=C(/O)CC
reaction energy: -12.0 ± 0.6 kcal/mol
barrier: 33.0 ± 0.6 kcal/mol

reactant: C/C=C(\O)C1(N)CN1C
product: C/C=C(\[O-])C(=[NH2+])CNC
reaction energy: -0.7 ± 0.6 kcal/mol
barrier: 34.3 ± 0.6 kcal/mol

reactant: C/C=C(\O)C1(N)CN1C
product: C=[N+](C)[C-](N)/C(O)=C/C
reaction energy: 20.9 ± 0.7 kcal/mol
barrier: 42.0 ± 2.1 kcal/mol

reactant: C/C=C(\O)C1(N)CN1C
product: C=NC/C(N)=C(\O)CC
reaction energy: -8.6 ± 0.6 kcal/mol
barrier: 51.0 ± 0.6 kcal/mol

reactant: C/C=C(\O)C1(N)CN1C
product: C/C=C(\O)C(N)/C=N\C
reaction energy: -8.9 ± 0.6 kcal/mol
barrier: 53.7 ± 0.6 kcal/mol

reactant: C/C=C(\O)C1(N)CN1C
product: CCC(=O)C1(N)CN1C
reaction energy: -8.6 ± 0.6 kcal/mol
barrier: 68.2 ± 0.7 kcal/mol